Lowest calculated barriers found (gas phase, electronic energies; relative to separate molecules; ±0.02 eV)

Reactant: C#CS(C)(=O)=O.CO
Product: COC=C=S(C)(=O)O
Barrier: 0.76 eV
Reaction energy: 0.30 eV

Reactant: C#CS(C)(=O)=O.CO
Product: C=C=S(C)(=O)OCO
Barrier: 2.40 eV
Reaction energy: 0.55 eV

Reactant: C#CS(C)(=O)=O.CO
Product: CS(=O)(O)=C=CCO
Barrier: 2.61 eV
Reaction energy: 0.15 eV